Substituent effects on [R]C=C=C with vinyl alcohol (addition), computed (gas phase, no zero-point energy; relative to separate molecules; lowest routes found; from a machine-learned potential)

R = methoxy: C=C=COC.C=CO → CO/C=C(\C)CC=O

R,barrier / kcal/mol,reaction energy / kcal/mol
dimethylamino,21.1 ± 0.6,-44.6 ± 0.6
chloro,22.6 ± 0.5,-48.8 ± 0.5
carboxymethyl,24.4 ± 0.4,-45.4 ± 0.4
methoxy,22.4 ± 0.3,-47.5 ± 0.3
propargyl,24.2 ± 0.4,-45.2 ± 0.4
methylthio,24.0 ± 0.6,-45.4 ± 0.6
trimethylsilyl,27.5 ± 0.7,-40.8 ± 0.7
H,25.5 ± 0.2,-45.6 ± 0.3
cyano,22.3 ± 0.6,-48.7 ± 0.6